Computed reactions and barriers (electronic energies, gas phase; relative to separate molecules)

reactant: C[Si](C)(C)/[CH:1]=[CH:2]/C#N.[O+](=[O:3])[O-:4]
product: C[Si](C)(C)[C@@H:1]1[C@@H:2](C#N)[O:3]O[O:4]1
bonds: formed C1–O4, C2–O3
barrier: 4.6 ± 0.8 kcal/mol
reaction energy: -47.9 ± 0.8 kcal/mol

reactant: N#C/[CH:1]=[CH:2]/C=O.[O+](=[O:3])[O-:4]
product: N#C[C@@H:1]1[C@@H:2](C=O)[O:3]O[O:4]1
bonds: formed C1–O4, C2–O3
barrier: 5.9 ± 0.6 kcal/mol
reaction energy: -45.0 ± 0.7 kcal/mol

reactant: N#C/C=C/[CH:1]=O.[O+](=[O:2])[O-:3]
product: N#C/C=C/[C:1](=O)[O:2]O[OH:3]
bonds: broken C1–H4; formed C1–O2, H4–O3
barrier: 20.1 ± 2.1 kcal/mol
reaction energy: -62.9 ± 0.6 kcal/mol

reactant: C=CC/[CH:1]=[CH:2]\C#N.[O+](=[O:3])[O-:4]
product: C=CC[C@H:1]1[C@@H:2](C#N)[O:4]O[O:3]1
bonds: formed C1–O3, C2–O4
barrier: 5.4 ± 0.7 kcal/mol
reaction energy: -49.0 ± 0.7 kcal/mol

reactant: C=[CH:1]C/C=C\C#N.[O+](=[O:2])[O-:3]
product: C=[C:1](C/C=C\C#N)[O:2]O[OH:3]
bonds: broken C1–H4; formed C1–O2, H4–O3
barrier: 31.2 ± 2.1 kcal/mol
reaction energy: -47.8 ± 0.7 kcal/mol

reactant: C=CC/[CH:1]=C\C#N.[O+](=[O:2])[O-:3]
product: C=CC/[C:1](=C\C#N)[O:2]O[OH:3]
bonds: broken C1–H4; formed C1–O2, H4–O3
barrier: 33.1 ± 2.1 kcal/mol
reaction energy: -48.3 ± 0.7 kcal/mol

reactant: C=CC/C=[CH:1]\C#N.[O+](=[O:2])[O-:3]
product: C=CC/C=[C:1](\C#N)[O:2]O[OH:3]
bonds: broken C1–H4; formed C1–O2, H4–O3
barrier: 33.5 ± 2.1 kcal/mol
reaction energy: -40.9 ± 0.7 kcal/mol

reactant: N#C/[CH:2]=[CH:1]/CF.[O+](=[O:3])[O-:4]
product: N#C[C@@H:2]1[C@@H:1](CF)[O:4]O[O:3]1
bonds: formed C1–O4, C2–O3
barrier: 6.9 ± 0.6 kcal/mol
reaction energy: -48.0 ± 0.6 kcal/mol

reactant: N#C/[CH:1]=C/CF.[O+](=[O:2])[O-:3]
product: N#C/[C:1](=C/CF)[O:2]O[OH:3]
bonds: broken C1–H4; formed C1–O2, H4–O3
barrier: 35.7 ± 2.1 kcal/mol
reaction energy: -39.4 ± 0.6 kcal/mol